Loss of propene: 12 computed examples (gas phase, no zero-point energy; products apart; closed-shell steps only; from a machine-learned potential)

barrier, reaction energy in kcal/mol
CCCN1N=CO1 → C1N=NO1.C=CC: 52.2 ± 0.5, +17.4 ± 0.5
C=C(C)C(N)(N)CC → C=CC.CCC(=N)N: 83.1 ± 0.6, +9.7 ± 0.6
C=CCCC(C)C → C=C(C)C.C=CC: 58.8 ± 0.3, +20.4 ± 0.3
CC(=O)OC=C=CC(C)C → C#CCOC(C)=O.C=CC: 60.8 ± 0.4, +27.1 ± 0.4
COC(C)=C=CC(C)C → C#CC(C)OC.C=CC: 62.5 ± 0.4, +31.6 ± 0.4
C=CCCC(Cl)CN → C=C(Cl)CN.C=CC: 61.6 ± 0.6, +23.9 ± 0.6
CCCS/C=N/C → C/N=C/S.C=CC: 79.5 ± 0.6, +25.3 ± 0.5
C=CCC=C=CO → C#CC=O.C=CC: 84.7 ± 0.3, +17.6 ± 0.3
C=CNC(C)C → C=CC.C=CN: 77.8 ± 0.4, +20.8 ± 0.4
CC(C)C=C=CCF → C#CCCF.C=CC: 60.7 ± 0.6, +26.1 ± 0.6
CC(C)SC#CC(=O)CN → C=CC.NCC(=O)C=C=S: 38.8 ± 0.7, +10.1 ± 0.7
CC(C)OC1CSC1 → C=CC.OC1CSC1: 68.8 ± 0.6, +19.2 ± 0.6